Calculated reactions, lowest barriers found (gas phase, no zero-point energy; ±0.7 kcal/mol)

product, barrier, reaction energy (kcal/mol)

# CS[C@@]12CN1O[C@H](O)[C@@H]2F
CS[C@@]1([C@@H](F)C=O)CN1O	49.6	9.3
CS[C@@]1([C@@H](F)C(O)O)C=N1	63.6	-16.0